Calculated reaction energies (electronic energies, gas phase; reactants and products apart; closed-shell steps only)

Reactant: COC(C=S)C1CN(O)C1
Product: CO/C(=C/S)C1CN(O)C1
Reaction energy: -4.5 ± 0.7 kcal/mol

Reactant: COC(C=S)C1CN(O)C1
Product: CO[C@H](C=S)[C@@H](C)/C=N/O
Reaction energy: -17.9 ± 0.7 kcal/mol

Reactant: COC(C=S)C1CN(O)C1
Product: CO[C@H](C=S)[C@@H]1C=NC1.O
Reaction energy: -18.6 ± 0.7 kcal/mol

Reactant: COC(C=S)C1CN(O)C1
Product: COC(CS)C1=CN(O)C1
Reaction energy: 4.4 ± 0.7 kcal/mol

Reactant: COC(C=S)C1CN(O)C1
Product: COC1CSON2CC1C2
Reaction energy: 5.6 ± 0.7 kcal/mol

Reactant: COC(C=S)C1CN(O)C1
Product: CO[C@H](C=S)[C@H](C)CN=O
Reaction energy: -2.5 ± 0.7 kcal/mol

Reactant: C=COCNC
Product: C=NC.CC=O
Reaction energy: 6.1 ± 0.4 kcal/mol

Reactant: C=COCNC
Product: C=CO.C=NC
Reaction energy: 15.4 ± 0.4 kcal/mol

Reactant: C=COCNC
Product: CC1CNCO1
Reaction energy: -16.8 ± 0.4 kcal/mol

Reactant: CC[C@H]1CC[C@@H](C(C)=O)N1
Product: CCC1CCC=N1.C[C]O
Reaction energy: 71.9 ± 0.7 kcal/mol

Reactant: CC[C@H]1CC[C@@H](C(C)=O)N1
Product: C=CC(CC)N/C=C(/C)O
Reaction energy: 26.0 ± 0.7 kcal/mol

Reactant: CC[C@H]1CC[C@@H](C(C)=O)N1
Product: C=C(O)[C@@H]1CC[C@H](CC)N1
Reaction energy: 11.8 ± 0.7 kcal/mol

Reactant: CC[C@H]1CC[C@@H](C(C)=O)N1
Product: C.CCC1CCC=N1.[C-]#[O+]
Reaction energy: 18.6 ± 0.7 kcal/mol

Reactant: CC[C@H]1CC[C@@H](C(C)=O)N1
Product: C=C=O.CCC1CCCN1
Reaction energy: 31.3 ± 0.7 kcal/mol

Reactant: CC[C@H]1CC[C@@H](C(C)=O)N1
Product: CC/C=N/C(CC)C(C)=O
Reaction energy: 9.9 ± 0.7 kcal/mol

Reactant: CN=C=NC1(C)CNC1
Product: CC1=CNC1.CNC#N
Reaction energy: 18.8 ± 0.6 kcal/mol

Reactant: CN=C=NC1(C)CNC1
Product: C=C1CNC1.CNC#N
Reaction energy: 20.5 ± 0.6 kcal/mol

Reactant: C=C1NNC1O.O=C=C1N=N1
Product: O=C=C1NN1CC1=NNC1O
Reaction energy: -18.2 ± 0.8 kcal/mol

Reactant: C=C1NNC1O.O=C=C1N=N1
Product: O=C1C2=NN2C[C@]12NN[C@@H]2O
Reaction energy: -31.9 ± 0.9 kcal/mol

Reactant: C=C1NNC1O.O=C=C1N=N1
Product: C=C1C(O)NN1C(=O)C1=NN1
Reaction energy: -38.5 ± 0.8 kcal/mol

Reactant: C=C1NNC1O.O=C=C1N=N1
Product: C=C1NNC1OC(=O)C1N=N1
Reaction energy: -60.4 ± 0.8 kcal/mol

Reactant: CN1SCCN1CS
Product: CN1SCC[NH+]1C[S-]
Reaction energy: 25.6 ± 0.6 kcal/mol

Reactant: CN1SCCN1CS
Product: CN1CN(S)CCS1
Reaction energy: -7.8 ± 0.6 kcal/mol

Reactant: CN1SCCN1CS
Product: C=NSCCNCS
Reaction energy: -8.4 ± 0.6 kcal/mol

Reactant: CN1SCCN1CS
Product: C=CN(CS)N(C)S
Reaction energy: 19.4 ± 0.6 kcal/mol

Reactant: O[C@H]1N[C@@H]1OP
Product: O[CH-]/[NH+]=C/OP
Reaction energy: 36.7 ± 0.5 kcal/mol

Reactant: O[C@H]1N[C@@H]1OP
Product: NC(C=O)OP
Reaction energy: -18.9 ± 0.4 kcal/mol

Reactant: C#C/C(C)=N/O.C/C=C/C=C=S
Product: C/C(=N\O)C1=CC(=S)C=CC1C
Reaction energy: -75.8 ± 0.8 kcal/mol

Reactant: C#C/C(C)=N/O.C/C=C/C=C=S
Product: CC1=C=C[C@H](C=C=S)[C@@H](C)N1O
Reaction energy: -1.6 ± 0.8 kcal/mol